Calculated barriers for different R in [R]C(=O)CC=O (loss of ketene) (gas phase, electronic energies; closed-shell steps only; lowest routes found)

R = formyl: O=CCC(=O)C=O → C=C=O.O=CC=O

barrier, kcal/mol
O=CCC(=O)C=O → C=C=O.O=CC=O: 66.6 ± 0.3
CP(C)C(=O)CC=O → C=C=O.CP(C)C=O: 67.6 ± 0.6
O=CCC(=O)C1CCC1 → C=C=O.O=CC1CCC1: 68.1 ± 0.4
COC(=O)C(=O)CC=O → C=C=O.COC(=O)C=O: 68.5 ± 0.4
O=CCC(=O)CCl → C=C=O.O=CCCl: 68.8 ± 0.5
O=CCC(=O)CF → C=C=O.O=CCF: 69.2 ± 0.5
CC(C)(C)C(=O)CC=O → C=C=O.CC(C)(C)C=O: 70.3 ± 0.4
O=CCC=O → C=C=O.C=O: 71.1 ± 0.2
O=CCC(=O)c1ccco1 → C=C=O.O=Cc1ccco1: 73.4 ± 0.4